[1,3] shift of a group, calculated barrier and reaction energy (gas phase, electronic energies; closed-shell steps only)

barrier, reaction energy in kJ/mol
- CC1=C(ON)OCC1 → CC1(N)CCOC1=O: 79 ± 9, -280 ± 2
- CC(=O)[C@H]1C[C@@]1(O)F → CC1=CCC(O)(F)O1: 173 ± 2, -94 ± 2
- CCC(CC)=C(N)CO → C=C(N)C(O)(CC)CC: 283 ± 3, -21 ± 3
- CC(=O)C1C=C=NCC1 → CC(=O)[C@H]1CC[C@@H]1C#N: 137 ± 9, -160 ± 3
- C/N=C1\C(C)CN1C → CC1CN=C1N(C)C: 343 ± 2, 10 ± 2
- C=C=C(C#CCl)SCC → C=C(CC)C(=S)C#CCl: 295 ± 3, -81 ± 3